Isomers by computed energy, kJ/mol (gas phase, electronic energies; best shapes found; from a machine-learned potential, ±3 kJ/mol)

| isomer | energy |
|---|---|
| C=c1cc(S)c(=C)c(C)c1Br | 0 |
| C=c1cc(S)c(=C)c(Br)c1C | 1 |
| C=C1C(C)=C(Br)[C@]2(C)[C@@H]3S[C@]132 | 152 |
| C=C1C(C)=C(Br)C(=C)[C@H]2S[C@H]12 | 166 |

| isomer | energy |
|---|---|
| COC/C(=N\C[N+](=O)[O-])OC | 0 |
| COC1=NCN(O)OC1OC | 8 |
| COC/C(=N\CON=O)OC | 9 |
| C=NC(COC)(OC)ON=O | 39 |
| COC/C(=N\C=[N+](/[O-])O)OC | 41 |
| COC1=NC[N+]([O-])(OC)OC1 | 133 |

| isomer | energy |
|---|---|
| C=C1CCC(C)(N)C1=C | 0 |
| C=C=C1CCCC1(C)N | 56 |
| C#CC(=C)C(C)(N)CC | 126 |
| C#C[C@]1(C)C[C@]1(N)CC | 154 |
| C#C[C@]1(C)C[C@@]1(N)CC | 157 |

| isomer | energy |
|---|---|
| CCCC(=O)/C=C/CN | 0 |
| CC/C=C(O)\C=C\CN | 44 |
| CC[C@H]1C(=O)[C@@H]1CCN | 103 |

| isomer | energy |
|---|---|
| C=N/C=C\CNCO | 0 |
| CN1C=CCN1CO | 29 |
| CN1CC2CN1CO2 | 31 |
| C/N=C/C1CN1CO | 32 |

| isomer | energy |
|---|---|
| C/C=C\C=C=NC#N | 0 |
| CC1C=C[C]N1C#N | 47 |
| N#CN1[C]C[C@H]2C[C@H]21 | 107 |
| CC1C=C=CN1C#N | 143 |

| isomer | energy |
|---|---|
| COC/C(=N\CC(=O)OC)OC | 0 |
| COC/C(=N\C=C(\O)OC)OC | 106 |
| COC/C(=[NH+]\C=C(/[O-])OC)OC | 117 |

| isomer | energy |
|---|---|
| C=C/C=C(/CC)C(F)=S | 0 |
| CCC1=C(F)S[C@H]2C[C@@H]12 | 4 |
| CCC(C(F)=S)=C1CC1 | 68 |
| CCC(C(F)=S)C1C=C1 | 157 |

| isomer | energy |
|---|---|
| CC1=CC(CCl)NC1 | 0 |
| C=C/C(Cl)=C(\C)CN | 49 |
| CC(=C=CCCl)CN | 104 |

| isomer | energy |
|---|---|
| CB1NC=C[C@]2(C)C[C@H]12 | 0 |
| CB1N=CC=C(C)C1C | 55 |
| CB1N[C@H]2C=C(C)C[C@H]12 | 178 |